Retro-[2+2] cycloaddition, calculated (gas phase, electronic energies; products apart; closed-shell steps only; from a machine-learned potential)

barrier, reaction energy in kcal/mol
- O=C1CC(c2ccncc2)N1 → C=Cc1ccncc1.N=C=O: 49.2 ± 0.8, 9.0 ± 0.8
- O=C1NCC1C1CC1 → C=CC1CC1.N=C=O: 54.2 ± 0.6, 9.8 ± 0.6
- C#CC[C@@H]1C(=O)N[C@H]1COC → C#CCC=C=O.COCC=N: 66.4 ± 0.8, 39.1 ± 0.8
- O=C[C@@H]1C(=O)N[C@@H]1OC(F)(F)F → N=COC(F)(F)F.O=C=CC=O: 42.0 ± 0.8, 22.9 ± 0.8
- CC[C@@H]1C(=O)N[C@H]1CN → CC/C=C/CN.N=C=O: 49.3 ± 0.6, 12.8 ± 0.6
- C=CC1CNC1=O → C=CC=C.N=C=O: 51.4 ± 0.5, 5.8 ± 0.5
- O=C1NCC1CO → C=CCO.N=C=O: 51.2 ± 0.5, 12.1 ± 0.5
- C[Si](C)(C)C1CC(=O)N1 → C=C=O.C[Si](C)(C)C=N: 61.6 ± 0.6, 36.3 ± 0.6
- COC[C@@H]1C(=O)N[C@@H]1C#N → COC/C=C\C#N.N=C=O: 55.2 ± 0.7, 7.1 ± 0.7
- C=C(C)[C@@H]1C(=O)N[C@H]1O → C=C(C)/C=C/O.N=C=O: 44.3 ± 0.6, 9.2 ± 0.6
- O=C1CC(C2CCC2)N1 → C=C=O.N=CC1CCC1: 55.0 ± 0.6, 35.0 ± 0.6
- O=C1NCC1CCl → C=CCCl.N=C=O: 53.5 ± 0.5, 10.8 ± 0.5
- Nc1ccc(C2CNC2=O)cc1 → C=Cc1ccc(N)cc1.N=C=O: 52.8 ± 0.9, 7.5 ± 0.8
- C=C(C)[C@@H]1C(=O)N[C@@H]1COC → C=C(C)/C=C\COC.N=C=O: 55.1 ± 0.8, 11.2 ± 0.8
- O=C[C@@H]1C(=O)N[C@H]1c1ccc(C(F)(F)F)cc1 → N=C=O.O=C/C=C/c1ccc(C(F)(F)F)cc1: 46.3 ± 1.2, 4.6 ± 1.2